Calculated barriers (gas phase, no zero-point energy; relative to separate molecules; closed-shell steps only; machine-learned potential)

{
  "reactant": "CC(C)CC(F)=C=NN",
  "reactions_kcal_mol": [
    {
      "product": "CC(C)CC#CN=N.F",
      "barrier": 51,
      "error": 1,
      "type": "loss of hydrogen fluoride"
    },
    {
      "product": "CC(C)C=C=C=NN.F",
      "barrier": 69,
      "error": 1,
      "type": "loss of hydrogen fluoride"
    }
  ]
}

{
  "reactant": "CO[C@]1(C)N[C@H](O)CO1",
  "reactions_kcal_mol": [
    {
      "product": "CC1=NC(O)CO1.CO",
      "barrier": 50,
      "error": 1,
      "type": "loss of methanol"
    },
    {
      "product": "COC1(C)N=CCO1.O",
      "barrier": 56,
      "error": 1,
      "type": "loss of water"
    },
    {
      "product": "COC(C)(N)OCC=O",
      "barrier": 68,
      "error": 1
    },
    {
      "product": "COCC(O)NC(C)=O",
      "barrier": 72,
      "error": 1
    }
  ]
}

{
  "reactant": "C/N=N/C(C)(N)N(C)O",
  "reactions_kcal_mol": [
    {
      "product": "C/[NH+]=N/C(C)(N)N(C)[O-]",
      "barrier": 41,
      "error": 2,
      "type": "[1,5] hydrogen shift"
    },
    {
      "product": "CN/N=C(/C)N.CN=O",
      "barrier": 41,
      "error": 1
    },
    {
      "product": "C=NO.CN/N=C(/C)N",
      "barrier": 43,
      "error": 1
    },
    {
      "product": "C=NC(C)(N)/N=N/C.O",
      "barrier": 62,
      "error": 1,
      "type": "loss of water"
    },
    {
      "product": "C=NNC(C)(N)N(C)O",
      "barrier": 69,
      "error": 1,
      "type": "[1,3] hydrogen shift"
    },
    {
      "product": "C/N=N/C(C)(N)ONC",
      "barrier": 91,
      "error": 2
    }
  ]
}

{
  "reactant": "CC[C@]1(F)N[C@@H](C)[C@@H]1C",
  "reactions_kcal_mol": [
    {
      "product": "CCC1=N[C@@H](C)[C@@H]1C.F",
      "barrier": 38,
      "error": 1,
      "type": "loss of hydrogen fluoride"
    },
    {
      "product": "CCC1=C(C)C(C)N1.F",
      "barrier": 43,
      "error": 1,
      "type": "loss of hydrogen fluoride"
    },
    {
      "product": "C/C=C/C.CCC(=N)F",
      "barrier": 67,
      "error": 2,
      "type": "retro-[2+2] cycloaddition"
    }
  ]
}

{
  "reactant": "C[C@H]1CB[C@@](C)(CO)O1",
  "reactions_kcal_mol": [
    {
      "product": "C[C@H]1C=[BH-][C@@](C)(CO)[OH+]1",
      "barrier": 59,
      "error": 1,
      "type": "hydrogen shift"
    },
    {
      "product": "C=C(BCC(C)O)CO",
      "barrier": 67,
      "error": 1
    },
    {
      "product": "C=CCBC(C)(O)CO",
      "barrier": 69,
      "error": 1
    },
    {
      "product": "C/C(BCC(C)O)=C/O",
      "barrier": 69,
      "error": 1
    },
    {
      "product": "C=[O+][BH-]1CC(C)OC1C",
      "barrier": 79,
      "error": 1
    }
  ]
}

{
  "reactant": "N=C1CCN1S",
  "reactions_kcal_mol": [
    {
      "product": "N=C1CC[SH]=N1",
      "barrier": 54,
      "error": 2,
      "type": "[1,2] shift of a group"
    },
    {
      "product": "C=C.N=C=NS",
      "barrier": 58,
      "error": 1,
      "type": "retro-[2+2] cycloaddition"
    },
    {
      "product": "NC1=CCN1S",
      "barrier": 86,
      "error": 1,
      "type": "[1,3] hydrogen shift"
    },
    {
      "product": "CCN(S)C#N",
      "barrier": 88,
      "error": 1
    }
  ]
}

{
  "reactant": "N=N/C(Cl)=C\\N.OC1NCNN1",
  "reactions_kcal_mol": [
    {
      "product": "NC/C(Cl)=N\\N.OC1NC=NN1",
      "barrier": 52,
      "error": 1
    }
  ]
}

{
  "reactant": "CC1C=C(SCF)N1",
  "reactions_kcal_mol": [
    {
      "product": "C/C=C/C(=N)SCF",
      "barrier": 24,
      "error": 1,
      "type": "ring opening"
    },
    {
      "product": "C/C=C\\C(=N)SCF",
      "barrier": 30,
      "error": 1,
      "type": "ring opening"
    },
    {
      "product": "C[C-]1CC(SCF)=[NH+]1",
      "barrier": 59,
      "error": 1,
      "type": "[1,2] hydrogen shift"
    },
    {
      "product": "C[C@H]1NC(=S)[C@@H]1CF",
      "barrier": 70,
      "error": 2,
      "type": "[1,3] shift of a group"
    },
    {
      "product": "C=CCC(=N)SCF",
      "barrier": 73,
      "error": 1
    },
    {
      "product": "C.FCSC1=NC=C1",
      "barrier": 91,
      "error": 1,
      "type": "loss of methane"
    }
  ]
}